Calculated start, saddle point and product (gas phase, no zero-point energy; machine-learned potential, ±0.5 kcal/mol)

CC(C)(F)C(C)(N)S → CC(C)(F)C(C)([NH3+])[S-] ([1,3] hydrogen shift)

Start (Å)
C 0.743 0.410 1.753
C 0.703 -0.029 0.305
C 1.242 -1.433 0.138
F 1.590 0.825 -0.394
C -0.667 0.204 -0.377
C -0.659 -0.301 -1.821
N -0.972 1.625 -0.272
S -1.999 -0.722 0.461
H 0.196 -0.294 2.376
H 0.314 1.401 1.867
H 1.781 0.425 2.080
H 1.408 -1.664 -0.911
H 0.548 -2.157 0.559
H 2.192 -1.512 0.661
H -1.581 0.008 -2.312
H -0.591 -1.386 -1.880
H 0.187 0.134 -2.352
H -1.847 1.815 -0.742
H -0.243 2.154 -0.738
H -2.071 0.081 1.527

Saddle point (Å), 29.2 kcal/mol above the start
C 0.815 0.300 1.746
C 0.708 -0.086 0.285
C 1.292 -1.459 0.041
F 1.509 0.849 -0.427
C -0.701 0.056 -0.314
C -0.745 -0.300 -1.790
N -1.148 1.486 -0.092
S -2.002 -0.735 0.694
H 0.302 -0.432 2.363
H 0.381 1.278 1.950
H 1.871 0.331 2.013
H 1.430 -1.639 -1.021
H 0.622 -2.214 0.449
H 2.257 -1.537 0.535
H -1.725 -0.045 -2.190
H -0.615 -1.370 -1.923
H 0.030 0.226 -2.350
H -1.717 1.797 -0.871
H -0.383 2.141 0.051
H -1.913 0.938 0.780

Product (Å), 17.2 kcal/mol from the start
C 0.685 0.220 1.825
C 0.655 -0.115 0.351
C 1.315 -1.447 0.079
F 1.444 0.889 -0.297
C -0.742 -0.028 -0.298
C -0.686 -0.294 -1.800
N -1.120 1.474 -0.186
S -2.027 -0.901 0.552
H 0.110 -0.518 2.377
H 0.270 1.205 2.039
H 1.720 0.219 2.162
H 1.488 -1.585 -0.985
H 0.671 -2.243 0.446
H 2.273 -1.488 0.594
H -1.655 -0.060 -2.239
H -0.515 -1.352 -1.963
H 0.100 0.278 -2.298
H -1.997 1.579 -0.689
H -0.397 2.101 -0.539
H -1.324 1.646 0.795

Bond lengths, start to saddle to product (Å; atoms in order): S8-H20 1.34, 1.68, 2.65; N7-H20 2.61, 1.28, 1.02


CC(Oc1ccccc1)C(=O)[O-] → CC([O-])C(=O)Oc1ccccc1 ([1,4] shift of a group)

Start (Å)
C 0.732 2.986 -0.843
C 0.845 1.586 -0.286
C 1.246 1.653 1.218
O 2.487 1.638 1.393
O 0.316 1.749 2.037
O -0.428 0.968 -0.534
C -0.542 -0.339 -0.243
C 0.476 -1.122 0.311
C 0.252 -2.478 0.531
C -0.964 -3.073 0.215
C -1.978 -2.284 -0.326
C -1.772 -0.933 -0.552
H 1.677 3.503 -0.686
H 0.499 2.972 -1.909
H -0.054 3.519 -0.312
H 1.612 1.019 -0.820
H 1.420 -0.678 0.592
H 1.044 -3.071 0.966
H -1.122 -4.127 0.393
H -2.937 -2.724 -0.570
H -2.549 -0.308 -0.968

Saddle point (Å), 35.3 kcal/mol above the start
C 0.834 2.777 -1.621
C 1.033 1.480 -0.834
C 0.956 1.782 0.659
O 1.455 2.713 1.245
O 0.215 0.878 1.321
O 0.110 0.524 -1.107
C -0.212 -0.295 0.637
C 0.653 -1.410 0.707
C 0.156 -2.694 0.558
C -1.214 -2.930 0.437
C -2.078 -1.835 0.507
C -1.600 -0.544 0.654
H 1.562 3.535 -1.332
H 0.934 2.559 -2.684
H -0.172 3.156 -1.442
H 2.085 1.156 -1.004
H 1.715 -1.235 0.824
H 0.848 -3.528 0.560
H -1.598 -3.935 0.334
H -3.149 -1.994 0.467
H -2.272 0.299 0.718

Product (Å), 29.8 kcal/mol from the start
C 0.208 2.923 -1.808
C -0.256 1.780 -0.904
C 0.379 1.956 0.475
O 0.714 2.991 0.984
O 0.531 0.830 1.291
O -1.597 1.738 -0.720
C 0.224 -0.463 0.945
C 1.111 -1.427 1.423
C 0.852 -2.775 1.213
C -0.293 -3.166 0.525
C -1.168 -2.190 0.054
C -0.931 -0.834 0.259
H 1.296 2.942 -1.933
H -0.265 2.787 -2.781
H -0.118 3.872 -1.386
H 0.177 0.841 -1.334
H 1.990 -1.099 1.959
H 1.543 -3.518 1.589
H -0.498 -4.215 0.358
H -2.061 -2.487 -0.483
H -1.578 -0.034 -0.121

Changing bonds at start, saddle and product (Å; atoms numbered as listed): O6-C7 1.34, 1.95, 3.31; O5-C7 3.21, 1.42, 1.37